Isomers by computed energy, kcal/mol (gas phase, no zero-point energy; best shapes found; ±0.5 kcal/mol)

C=C(CON)NC  0.0
C/N=C(/C)CON  0.5
[CH2-]/[NH+]=C(\C)CON  25.9